Calculated start, saddle point and product (gas phase, electronic energies; ±3 kJ/mol)

CC1=C(C)C(C)(F)NC1 → CC1=NCC(C)=C1C.F (loss of hydrogen fluoride)

Reactant (Å):
C 0.043 -0.139 2.556
C 0.102 -0.356 1.083
C 0.001 0.538 0.095
C -0.172 2.016 0.162
C 0.214 -0.154 -1.225
C -0.640 0.285 -2.388
F 1.562 0.135 -1.625
N 0.073 -1.534 -0.907
C 0.338 -1.726 0.515
H 0.982 -0.435 3.025
H -0.146 0.903 2.805
H -0.745 -0.745 3.004
H -1.090 2.328 -0.336
H 0.658 2.515 -0.340
H -0.210 2.367 1.190
H -1.691 0.174 -2.132
H -0.421 -0.336 -3.256
H -0.431 1.321 -2.641
H 0.608 -2.126 -1.525
H -0.343 -2.468 0.936
H 1.363 -2.051 0.729

Transition state (Å), 127 kJ/mol above it:
C -1.664 -0.630 -1.927
C -0.681 -0.581 -0.814
C 0.054 0.462 -0.367
C 0.060 1.885 -0.810
C 0.842 -0.025 0.746
C 1.790 0.779 1.541
F -0.342 -0.264 2.702
N 0.726 -1.333 0.861
C -0.376 -1.776 0.026
H -1.360 -1.362 -2.676
H -1.771 0.335 -2.413
H -2.642 -0.937 -1.554
H -0.331 2.524 -0.018
H 1.071 2.222 -1.038
H -0.554 2.027 -1.696
H 2.628 1.069 0.900
H 1.288 1.674 1.893
H 2.142 0.218 2.398
H 0.670 -1.566 1.862
H -0.123 -2.663 -0.553
H -1.220 -1.996 0.686

Product (Å), at -35 kJ/mol:
C -1.668 -0.563 -2.073
C -0.792 -0.459 -0.874
C -0.038 0.574 -0.446
C 0.146 1.930 -1.036
C 0.625 0.121 0.788
C 1.552 0.956 1.599
F 1.255 -2.218 3.252
N 0.319 -1.091 1.109
C -0.604 -1.582 0.099
H -1.302 -1.333 -2.753
H -1.717 0.375 -2.621
H -2.683 -0.844 -1.788
H -0.148 2.707 -0.330
H 1.191 2.106 -1.292
H -0.445 2.055 -1.940
H 2.402 1.274 0.995
H 1.045 1.858 1.942
H 1.911 0.396 2.458
H 0.890 -1.844 2.451
H -0.191 -2.478 -0.370
H -1.543 -1.875 0.578

Changing bonds at start, saddle and product (Å; atoms numbered as listed): C5–F7 1.44, 2.30, 3.46; N8–H19 1.01, 1.03, 1.64; F7–H19 2.46, 1.85, 0.96